[1,5] hydrogen shift, calculated (electronic energies, gas phase; closed-shell steps only; ±3 kJ/mol)

reaction energy, barrier in kJ/mol
C=C(C)/C(OCO)=C(/O)S → CC(C)=C(OCO)C(O)=S: -59, 87
COCC1CC=CN=N1 → COCC1=NN=CCC1: -39, 178
C/C=C(/Br)C#CC(C)=O → C=CC(Br)=C=CC(C)=O: 0, 194
C=C=C(/C=C\F)C(C)(C)C=O → C#C/C(=C/CF)C(C)(C)C=O: 18, 347